Computed barriers for different R in [R]C=CC#N with hydrogen sulfide (addition) (gas phase, no zero-point energy; relative to separate molecules; lowest routes found; from a machine-learned potential)

R = trifluoromethyl: N#C/C=C/C(F)(F)F.S → N#CCC(S)C(F)(F)F

| R | barrier (eV) | reaction energy (eV) |
|---|---|---|
| 4-fluorophenyl | 2.10 ± 0.09 | -0.72 ± 0.04 |
| 4-cyanophenyl | 2.08 ± 0.10 | -0.71 ± 0.04 |
| trifluoromethyl | 2.32 ± 0.03 | -0.93 ± 0.03 |
| dimethylamino | 1.25 ± 0.03 | -0.51 ± 0.02 |
| hydroxy | 2.01 ± 0.02 | -0.76 ± 0.02 |
| phenyl | 2.07 ± 0.09 | -0.68 ± 0.03 |